Computed reactant, transition state and product (electronic energies, gas phase; ±0.6 kcal/mol)

C=CN1C=C2C=C2C1=S → C=C/N=C/C1=CC1=C=S (ring opening)

14
reactant, positions in Å
C 1.49 0.88 -1.96
C 1.39 0.24 -0.79
N 0.24 0.01 -0.02
C 0.35 -0.68 1.22
C -0.84 -0.81 1.81
C -2.23 -0.66 1.92
C -1.81 -0.12 0.81
C -1.07 0.37 -0.31
S -1.69 1.18 -1.61
H 2.47 0.96 -2.40
H 0.64 1.30 -2.47
H 2.27 -0.17 -0.31
H 1.33 -1.01 1.53
H -3.06 -0.88 2.57

14
transition state, 30.0 kcal/mol above the reactant
C 1.63 0.81 -1.87
C 1.58 0.16 -0.70
N 0.39 -0.01 -0.02
C 0.36 -0.65 1.15
C -0.92 -0.72 1.67
C -2.23 -0.66 1.92
C -1.93 -0.05 0.73
C -1.57 0.51 -0.41
S -1.85 1.29 -1.77
H 2.57 0.93 -2.38
H 0.73 1.21 -2.32
H 2.48 -0.24 -0.24
H 1.25 -1.04 1.62
H -3.02 -0.92 2.61

14
product, 3.9 kcal/mol relative to the reactant
C 2.78 0.41 -1.48
C 2.13 -0.07 -0.42
N 0.75 0.09 -0.30
C 0.21 -0.41 0.75
C -1.20 -0.29 0.95
C -2.30 -0.50 1.64
C -2.46 0.21 0.39
C -3.16 0.81 -0.51
S -4.01 1.55 -1.61
H 3.85 0.30 -1.58
H 2.24 0.93 -2.26
H 2.66 -0.59 0.38
H 0.78 -0.92 1.53
H -2.80 -0.90 2.51

Bond lengths, start to saddle to product (Å; atoms in order): N3-C8 1.39, 2.06, 3.99


CCCCCOCBr → C=CCCC.OCBr

21
reactant, positions in Å
C -0.46 -2.97 0.73
C -0.68 -1.76 -0.16
C -0.81 -0.48 0.66
C -0.98 0.79 -0.18
C 0.26 1.17 -0.96
O 1.35 1.36 -0.04
C 2.08 2.49 -0.25
Br 1.10 4.14 0.32
H -1.28 -3.08 1.45
H -0.40 -3.89 0.15
H 0.46 -2.87 1.30
H 0.15 -1.67 -0.86
H -1.58 -1.89 -0.76
H 0.07 -0.37 1.29
H -1.66 -0.57 1.33
H -1.80 0.66 -0.89
H -1.23 1.63 0.47
H 0.08 2.10 -1.51
H 0.55 0.39 -1.66
H 2.95 2.47 0.38
H 2.32 2.69 -1.29

21
transition state, 65.1 kcal/mol above the reactant
C -1.15 -3.22 0.23
C -1.11 -1.85 -0.43
C -0.49 -0.79 0.48
C -0.41 0.57 -0.16
C 0.62 0.86 -1.06
O 1.68 1.86 0.48
C 1.92 3.16 0.46
Br 0.37 4.25 -0.45
H -1.74 -3.20 1.14
H -1.58 -3.97 -0.44
H -0.14 -3.55 0.49
H -0.54 -1.89 -1.36
H -2.12 -1.54 -0.71
H 0.51 -1.11 0.77
H -1.07 -0.73 1.41
H -1.33 1.14 -0.28
H 0.35 1.31 0.54
H 0.57 1.73 -1.69
H 1.45 0.19 -1.19
H 1.93 3.64 1.44
H 2.75 3.47 -0.17

21
product, 10.2 kcal/mol relative to the reactant
C -1.20 -3.28 0.09
C -1.12 -1.97 -0.69
C -0.17 -0.97 -0.03
C -0.13 0.34 -0.75
C 0.97 0.86 -1.31
O 0.98 2.17 1.68
C 1.32 3.42 1.21
Br -0.24 4.39 0.46
H -1.56 -3.10 1.11
H -1.88 -3.98 -0.38
H -0.22 -3.75 0.17
H -0.78 -2.17 -1.71
H -2.11 -1.52 -0.77
H 0.84 -1.40 0.03
H -0.50 -0.80 1.00
H -1.06 0.88 -0.83
H 0.81 1.61 0.92
H 0.93 1.81 -1.83
H 1.92 0.36 -1.27
H 1.65 4.03 2.04
H 2.03 3.40 0.39

Bond lengths, start to saddle to product (Å; atoms in order): C4-H17 1.09, 1.27, 2.30; C5-O6 1.43, 2.12, 3.26; O6-H17 2.65, 1.44, 0.97


CNC(=O)C1=C(O)C1C → CN/C(O)=C1/C(=O)C1C ([1,5] hydrogen shift)

18
reactant, positions in Å
C 1.50 2.29 -1.57
N 0.63 1.32 -0.94
C 1.12 0.13 -0.51
O 2.30 -0.17 -0.61
C 0.13 -0.76 0.07
C -0.14 -1.90 0.65
O 0.24 -3.07 1.14
C -1.33 -1.04 0.47
C -1.98 -0.34 1.64
H 2.33 2.54 -0.91
H 0.92 3.19 -1.78
H 1.91 1.90 -2.50
H -0.35 1.49 -0.85
H 1.19 -3.14 1.02
H -2.03 -1.31 -0.33
H -1.24 -0.11 2.41
H -2.76 -0.96 2.09
H -2.45 0.60 1.33

18
transition state, 14.9 kcal/mol above the reactant
C 1.85 2.04 -0.90
N 0.68 1.19 -0.97
C 0.70 -0.10 -0.64
O 1.79 -0.62 -0.21
C -0.45 -0.94 -0.68
C -0.36 -1.89 0.27
O 0.61 -2.36 0.95
C -1.66 -1.21 0.28
C -2.03 -0.30 1.42
H 2.40 1.82 0.01
H 1.53 3.08 -0.87
H 2.51 1.89 -1.75
H -0.16 1.53 -1.41
H 1.44 -1.59 0.41
H -2.50 -1.69 -0.22
H -1.14 0.12 1.88
H -2.59 -0.84 2.18
H -2.65 0.53 1.06

18
product, 5.2 kcal/mol relative to the reactant
C 1.61 2.11 -1.35
N 0.60 1.18 -0.88
C 0.87 -0.06 -0.44
O 2.18 -0.35 -0.50
C -0.05 -0.94 0.02
C -0.36 -2.11 0.69
O -0.03 -3.16 1.18
C -1.49 -1.13 0.46
C -2.06 -0.34 1.62
H 2.34 2.32 -0.57
H 1.12 3.03 -1.63
H 2.13 1.72 -2.22
H -0.36 1.46 -0.87
H 2.29 -1.25 -0.15
H -2.21 -1.39 -0.31
H -1.29 -0.18 2.38
H -2.88 -0.88 2.09
H -2.43 0.63 1.30

Changing bonds at start, saddle and product (Å; atoms numbered as listed): O7-H14 0.96, 1.26, 3.29; O4-H14 3.56, 1.20, 0.96